Isomers, calculated energies in kcal/mol (gas phase, no zero-point energy; best shapes found; machine-learned potential)

| isomer | energy |
|---|---|
| CC(C)=C(C)C(=N)[O-] | 0.0 |
| C=C(C)/C(C)=C(\N)[O-] | 4.6 ± 0.6 |
| C=C([CH2-])[C@]1(C)O[C@H]1N | 63.7 ± 0.6 |

| isomer | energy |
|---|---|
| OC1C=NC2(CCC2)C1 | 0.0 |
| CCCC1=[N+]([O-])C=CC1 | 23.9 ± 0.7 |
| [O-][N+]1=CCCC12CCC2 | 29.6 ± 0.6 |
| ON1C=CCC12CCC2 | 36.0 ± 0.6 |
| O=N/C=C\CC1CCC1 | 53.5 ± 0.7 |
| C=C[CH-][N+](O)=C1CCC1 | 81.3 ± 0.7 |

| isomer | energy |
|---|---|
| C/C=C(F)/C(C)=C\C(=S)Cl | 0.0 |
| CC(=C/C=S)/C(F)=C(/C)Cl | 0.1 ± 0.7 |
| C/C=C(F)\C(C)=C/C(=S)Cl | 0.6 ± 0.7 |
| C/C(C=C=S)=C(\F)C(C)Cl | 1.8 ± 0.7 |
| CC1=CC(=S)[C@]1(F)[C@H](C)Cl | 2.5 ± 0.7 |
| CC(=S)/C=C(C)\C(F)=C/Cl | 3.8 ± 0.7 |

| isomer | energy |
|---|---|
| C1OC[C@@H]2C[C@H]1N2 | 0.0 |
| N=CCC1COC1 | 4.0 ± 0.5 |
| C/C=N/C1COC1 | 6.3 ± 0.5 |
| C=CNC1COC1 | 11.1 ± 0.5 |
| C=CN[C-]1C[OH+]C1 | 97.2 ± 0.5 |

| isomer | energy |
|---|---|
| CCC1NCSS1 | 0.0 |
| C=NC(CC)SS | 13.7 ± 0.5 |
| CCC1N(C)S1=S | 33.0 ± 0.5 |

| isomer | energy |
|---|---|
| CCC1C=CC(C)(C)OC1 | 0.0 |
| CCC(C=O)/C=C\C(C)C | 5.9 ± 0.4 |
| C=C(C)/C=C\C(CC)CO | 14.7 ± 0.4 |

| isomer | energy |
|---|---|
| C=N/C(=C/C(=O)CC)CO | 0.0 |
| CC/C(O)=C1\CN=C1CO | 10.2 ± 0.7 |
| C=NC(=C=C(O)CC)CO | 27.5 ± 0.7 |
| CCC/N=C(\C#CO)CO | 31.7 ± 0.7 |

| isomer | energy |
|---|---|
| C=CNC(Cl)(C=O)CS | 0.0 |
| N=CCOCC1(Cl)CS1 | 15.2 ± 0.6 |
| N=CCO/C=C(\Cl)CS | 15.3 ± 0.6 |
| N=CC/[O+]=C/C(Cl)C[S-] | 66.1 ± 2.1 |

| isomer | energy |
|---|---|
| C=CC1CCCSO1 | 0.0 |
| C=C[C@H]1OSC[C@H]1C | 3.6 ± 0.6 |
| C=C/C(=C\C)OSC | 15.4 ± 0.6 |
| C=CC(C=C)OSC | 22.6 ± 0.6 |
| C=CC1(OSC)CC1 | 27.2 ± 0.6 |

| isomer | energy |
|---|---|
| C/C(Br)=C(/S)C(=O)CN | 0.0 |
| C/C(Br)=C(S)\C(O)=C/N | 7.5 ± 0.6 |
| C=C(Br)/C(S)=C(\O)CN | 7.8 ± 0.6 |
| C/C(Br)=C1/SC1(O)CN | 10.1 ± 0.6 |
| CC1(Br)S/C1=C(\O)CN | 13.9 ± 0.6 |
| C[C@]1(Br)C(=S)[C@]1(O)CN | 29.6 ± 0.6 |